Isomers by computed energy, kcal/mol (electronic energies, gas phase; best shapes found; ±0.5 kcal/mol)

| isomer | energy |
|---|---|
| [N-]=[N+]=NCCCBr | 0.0 |
| N=N/N=C/CCBr | 11.4 |
| BrN1CCCN=N1 | 25.2 |

---

| isomer | energy |
|---|---|
| COC(=O)C1=C(C)SCC1 | 0.0 |
| C=C/C(C(=O)OC)=C(/C)S | 23.0 |
| COC(=O)C1(C(C)=S)CC1 | 25.1 |
| C=C1SC1(CC)C(=O)OC | 29.0 |
| C=C(S)C1(C(=O)OC)CC1 | 29.8 |

---

| isomer | energy |
|---|---|
| C=C=CC/C=N/C | 0.0 |
| CN1C=C=CCC1 | 13.5 |
| CN1C=C2CC2C1 | 23.3 |

---

| isomer | energy |
|---|---|
| C1=CNC=CCC1 | 0.0 |
| C1=NC[C@H]2CC[C@@H]12 | 4.9 |
| [C-]#[N+]CC1CCC1 | 21.3 |